Easiest reactions found, calculated (gas phase, no zero-point energy; reactants and products apart; closed-shell steps only)

# FC(S)=C1CCC1
- F.S=C=C1CCC1: reaction energy 53 ± 2 kJ/mol   barrier 207 ± 2 kJ/mol  (loss of hydrogen fluoride)
- FC(=S)C1=CCC1.[H][H]: reaction energy 105 ± 2 kJ/mol   barrier 218 ± 2 kJ/mol  (loss of hydrogen)
- FC(=S)C1CCC1: reaction energy -43 ± 2 kJ/mol   barrier 225 ± 2 kJ/mol  ([1,3] hydrogen shift)
- FCCCC#CS: reaction energy 29 ± 2 kJ/mol   barrier 422 ± 2 kJ/mol
# CB(CO)CC(C)C
- CB(O)CCC(C)C: reaction energy -193 ± 2 kJ/mol   barrier 192 ± 2 kJ/mol
- CCB(O)CC(C)C: reaction energy -185 ± 2 kJ/mol   barrier 197 ± 2 kJ/mol
- C.CC(C)C/B=C/O: reaction energy 217 ± 2 kJ/mol   barrier 260 ± 2 kJ/mol  (loss of methane)
- C.C=CC.CB1CO1: reaction energy 101 ± 2 kJ/mol   barrier 317 ± 2 kJ/mol
- C=O.CBCC(C)C: reaction energy 110 ± 2 kJ/mol   barrier 346 ± 3 kJ/mol  (loss of formaldehyde)
# BC/C=C\F.C=CCCBr
- BC[C@@H](CCBr)[C@H](F)C=C: reaction energy -123 ± 3 kJ/mol   barrier 64 ± 3 kJ/mol
- BCC(CF)C/C=C\CBr: reaction energy -103 ± 3 kJ/mol   barrier 176 ± 3 kJ/mol  (addition)
- BBr.C=CCCC(F)C=C: reaction energy -99 ± 3 kJ/mol   barrier 260 ± 3 kJ/mol
- BCC[C@@H](F)[C@@H](C=C)CBr: reaction energy -99 ± 3 kJ/mol   barrier 336 ± 3 kJ/mol  (addition)
# COCC(CN)CN
- C=C(CN)CN.CO: reaction energy 67 ± 2 kJ/mol   barrier 309 ± 2 kJ/mol  (loss of methanol)
- C=O.CC(CN)CN: reaction energy 37 ± 2 kJ/mol   barrier 372 ± 9 kJ/mol  (loss of formaldehyde)
- C.NCC(C=O)CN: reaction energy -9 ± 2 kJ/mol   barrier 376 ± 9 kJ/mol  (loss of methane)
- C.C=O.N/C=C\CN: reaction energy 98 ± 2 kJ/mol   barrier 397 ± 2 kJ/mol
- C=N.COCCCN: reaction energy 95 ± 2 kJ/mol   barrier 441 ± 2 kJ/mol
- COCC(C=N)CN.[H][H]: reaction energy 125 ± 2 kJ/mol   barrier 451 ± 2 kJ/mol  (loss of hydrogen)
- COCC(C)(N)CN: reaction energy -23 ± 2 kJ/mol   barrier 477 ± 3 kJ/mol
# COC(=N)N(O)[SiH3]
- COC(=N)N[SiH2]O: reaction energy -353 ± 2 kJ/mol   barrier 202 ± 2 kJ/mol
- CO/C(N)=[N+](/O)[SiH2-]: reaction energy 121 ± 2 kJ/mol   barrier 300 ± 2 kJ/mol  ([1,4] hydrogen shift)
- COC(=N)N=[SiH2].O: reaction energy -27 ± 2 kJ/mol   barrier 306 ± 2 kJ/mol  (loss of water)
- COC#N.ON[SiH3]: reaction energy 135 ± 2 kJ/mol   barrier 376 ± 2 kJ/mol
# C=NCCC(C)[SiH2]N
- C[C@@H]1CCN(C)[Si@H]1N: reaction energy -147 ± 2 kJ/mol   barrier 154 ± 2 kJ/mol
- C=C(C)[SiH2]N.C=NC: reaction energy 97 ± 2 kJ/mol   barrier 219 ± 2 kJ/mol
- CC1CCNCN[SiH2]1: reaction energy -19 ± 2 kJ/mol   barrier 227 ± 2 kJ/mol
- C=NCC[C-](C)[SiH2][NH3+]: reaction energy 213 ± 2 kJ/mol   barrier 295 ± 2 kJ/mol  ([1,3] hydrogen shift)
- C=N[Si@@H](N)[C@H](C)CC: reaction energy -93 ± 2 kJ/mol   barrier 339 ± 3 kJ/mol
- C=NCCCC.N=[SiH2]: reaction energy 215 ± 2 kJ/mol   barrier 353 ± 2 kJ/mol